Calculated reaction energies (gas phase, electronic energies; reactants and products apart; closed-shell steps only)

Start: CC#CC1=NCN=CC1
1. C#N.C=NC(=C)C#CC; reaction energy 27.8 ± 0.6 kcal/mol  (retro-[4+2] cycloaddition)
2. CC#CC1=NC=NCC1; reaction energy -2.1 ± 0.6 kcal/mol  ([1,3] hydrogen shift)
3. CC#CC1CC=NC=N1; reaction energy 3.5 ± 0.6 kcal/mol  ([1,3] hydrogen shift)
Start: CCC(C)(C)B(C)SC
1. C=C(C)CC.CBSC; reaction energy 28.0 ± 0.6 kcal/mol
2. C=S.CBC(C)(C)CC; reaction energy 59.0 ± 0.6 kcal/mol
3. C.CCC(C)(C)CB=S; reaction energy 3.1 ± 0.6 kcal/mol  (loss of methane)
Start: CS[C@@]1(S)C[C@H]1C
1. C[SH+]C1([S-])CC1C; reaction energy 40.8 ± 0.5 kcal/mol  ([1,3] hydrogen shift)
2. CSC(=S)C(C)C; reaction energy -18.5 ± 0.5 kcal/mol
3. CCCC(=S)SC; reaction energy -18.4 ± 0.5 kcal/mol
4. CSC1=C(C)C1.S; reaction energy 41.3 ± 0.5 kcal/mol  (loss of hydrogen sulfide)
5. CSC1=CC1C.S; reaction energy 42.9 ± 0.5 kcal/mol  (loss of hydrogen sulfide)
Start: C=COCC#N.CNC1NO1
1. CNCC(NC=O)OCC#N; reaction energy -82.2 ± 0.8 kcal/mol
Start: CNNCO.NCSC=S
1. CNNCOC=S.NCS; reaction energy 8.2 ± 0.7 kcal/mol
Start: CC1(Br)CCCC2=CCCN21
1. Br.CC1=CCCC2=CCCN12; reaction energy 23.8 ± 0.8 kcal/mol  (loss of hydrogen bromide)
2. C=C(Br)CCCC1=NCCC1; reaction energy 20.8 ± 0.8 kcal/mol
3. C/C=C\C1(Br)CCCC(C)=N1; reaction energy 17.5 ± 0.8 kcal/mol
4. CC(Br)CCCC1=NCC=C1; reaction energy 12.1 ± 0.8 kcal/mol
5. C/C(Br)=C\CCC1=CCCN1; reaction energy 27.1 ± 0.8 kcal/mol
6. CC1(Br)CCC=C2[CH-]CC[NH+]21; reaction energy 63.4 ± 0.8 kcal/mol  (hydrogen shift)
Start: CC=C=C1OCC(=N)B1O
1. CC=C=C1OC[C]NB1O; reaction energy 10.9 ± 0.7 kcal/mol  ([1,2] shift of a group)
2. CC=C=C1OCC=NB1O; reaction energy -15.5 ± 0.7 kcal/mol
3. CC=C=C1OC=C(N)B1O; reaction energy -8.8 ± 0.7 kcal/mol  ([1,3] hydrogen shift)
Start: CNC#CC1CN1C
1. C=NCC=C=CNC; reaction energy -16.6 ± 0.6 kcal/mol
2. C=[N+](C)[CH-]C#CNC; reaction energy 11.1 ± 0.6 kcal/mol  (ring opening)
3. CN=C=C=CCNC; reaction energy -9.9 ± 0.6 kcal/mol
Start: CN=C=C1CCC1C
1. C/C=C1/CC/C1=N\C; reaction energy -13.2 ± 0.6 kcal/mol  ([1,3] shift of a group)
2. C=CCCC#CNC; reaction energy 9.9 ± 0.6 kcal/mol
3. C=CCCC=C=NC; reaction energy -3.0 ± 0.6 kcal/mol
4. C=NC#CC(C)CC; reaction energy 3.3 ± 0.6 kcal/mol
5. C=CC(=C=NC)CC; reaction energy -9.1 ± 0.6 kcal/mol
Start: BrC1CNNC1.C=C(C)[SiH2]O
1. C[C@@]1([SiH2]O)CNNC[C@@H](Br)C1; reaction energy -26.2 ± 0.8 kcal/mol
2. C=C(C)[Si@@H](O)NNC[C@H](C)Br; reaction energy -35.6 ± 0.8 kcal/mol
3. C=C(C)[Si@@H](O)[C@@H]1NNC[C@@H]1Br.[H][H]; reaction energy 2.6 ± 0.8 kcal/mol
4. CC(C)([SiH2]O)[C@@H]1NNC[C@H]1Br; reaction energy -23.8 ± 0.8 kcal/mol  (addition)
Start: CC[C@@]1(C(=S)CS)O[C@@H]1C
1. C/C=C(\C(=S)CS)C(C)O; reaction energy -8.7 ± 0.7 kcal/mol
2. C/C=C(/C(=S)CS)C(C)O; reaction energy -7.2 ± 0.7 kcal/mol
3. C=CC(O)(CC)C(=S)CS; reaction energy -6.6 ± 0.7 kcal/mol
4. CC[C@@]1(/C(S)=C/S)O[C@@H]1C; reaction energy 0.8 ± 0.7 kcal/mol  ([1,3] hydrogen shift)
Start: O=C=C1OCC1=C=C=S
1. O=C1C(=C=S)C2=C1OC2; reaction energy 25.5 ± 0.6 kcal/mol  (ring closure (ring of 4))
2. C=C1C(=O)C(=O)C1=C=S; reaction energy -45.3 ± 0.6 kcal/mol  ([3,3] sigmatropic shift)
3. [O-]C#COCC#CC#[S+]; reaction energy 50.4 ± 2.1 kcal/mol  (ring opening)
4. S=C1C#CCOC#CO1; reaction energy 45.2 ± 0.7 kcal/mol  ([3,3] sigmatropic shift)
5. O=C=C1O[C@@H]2C(=C=S)[C@H]12; reaction energy 19.2 ± 0.6 kcal/mol